Calculated reactions, lowest barriers found (gas phase, electronic energies; reactants and products apart; closed-shell steps only; from a machine-learned potential)

C=CN/C=C/O

| product | barrier (eV) | reaction energy (eV) | kind |
|---|---|---|---|
| C/C=N/C=C/O | 2.62 ± 0.02 | -0.40 ± 0.02 | [1,3] hydrogen shift |
| C=C/N=C/CO | 2.77 ± 0.02 | -0.26 ± 0.02 | [1,3] hydrogen shift |
| O[C@H]1C[C@@H]2N[C@H]12 | 3.01 ± 0.09 | +0.67 ± 0.02 |  |
| OC1C=NCC1 | 3.04 ± 0.02 | -0.87 ± 0.02 |  |

O=C1[C@@H]2P[C@H]12.O[C@]12S[C@H]1[C@@H]2S

| product | barrier (eV) | reaction energy (eV) | kind |
|---|---|---|---|
| O=C(S[C@H]1[C@@H]2S[C@]12O)[C@@H]1CP1 | 1.41 ± 0.03 | -2.38 ± 0.03 |  |

N=CC/C=C/O

| product | barrier (eV) | reaction energy (eV) | kind |
|---|---|---|---|
| C#N.C=CCO | 2.15 ± 0.02 | +0.59 ± 0.02 | loss of hydrogen cyanide |
| N[C@H]1C[C@H]1C=O | 2.27 ± 0.02 | 0.00 ± 0.02 |  |
| N[C@H]1C[C@@H]1C=O | 2.36 ± 0.02 | -0.02 ± 0.02 |  |
| N=CCCC=O | 2.68 ± 0.02 | -0.41 ± 0.02 | [1,3] hydrogen shift |
| C=CCO.[C-]#[NH+] | 3.15 ± 0.02 | +1.25 ± 0.02 |  |
| OC1CCC=N1 | 3.63 ± 0.02 | -0.74 ± 0.02 |  |
| OCC1CC=N1 | 4.10 ± 0.02 | +0.45 ± 0.02 |  |

COC(C)(Br)CCCl

| product | barrier (eV) | reaction energy (eV) | kind |
|---|---|---|---|
| Br.C=C(CCCl)OC | 1.33 ± 0.03 | +0.89 ± 0.03 | loss of hydrogen bromide |
| Br.CO/C(C)=C/CCl | 1.57 ± 0.03 | +0.89 ± 0.03 | loss of hydrogen bromide |
| COC(CBr)CCCl | 2.77 ± 0.03 | +0.30 ± 0.02 |  |
| C=CC(C)(Br)OC.Cl | 2.79 ± 0.02 | +0.89 ± 0.02 | loss of hydrogen chloride |
| CBr.CC(=O)CCCl | 3.00 ± 0.03 | +0.15 ± 0.02 | loss of bromomethane |
| C=C(Br)CCCl.CO | 3.31 ± 0.02 | +1.02 ± 0.02 | loss of methanol |

COP(C)SCCl

| product | barrier (eV) | reaction energy (eV) | kind |
|---|---|---|---|
| COPC.S=CCl | 2.96 ± 0.02 | +1.80 ± 0.02 |  |
| C=O.CPSCCl | 3.13 ± 0.02 | +1.43 ± 0.02 | loss of formaldehyde |

CC(=O)N(C(C)C)N(C)C

| product | barrier (eV) | reaction energy (eV) | kind |
|---|---|---|---|
| CC(=O)N=C(C)C.CNC | 3.56 ± 0.03 | 0.00 ± 0.03 | loss of dimethylamine |
| C/C(O)=N\C(C)C.C=NC | 3.56 ± 0.03 | +0.27 ± 0.03 |  |